Computed reactions and their energies (gas phase, electronic energies; products apart)

reaction, reaction energy (kJ/mol)
C#C[C@@](C)(C=N)O[C@H](C)C=C>>C#N.C=C=C(C)OC(C)C=C  15 ± 3
C#C[C@@](C)(C=N)O[C@H](C)C=C>>C#CC1(C)CNCC=C(C)O1  -48 ± 3
C#C[C@@](C)(C=N)O[C@H](C)C=C>>C.C#CC(C)(C=N)OC=C=C  157 ± 3
C=CC(N)(N)/N=C(/O)N=C>>C=CC(N)(N)NC(=O)N=C  -74 ± 3
C=CC(N)(N)/N=C(/O)N=C>>NC1(N)C2CCN=C(O)N21  -57 ± 3
C=CC(N)(N)/N=C(/O)N=C>>C=CC(=N)/N=C(/O)N=C.N  23 ± 3
O=NC(=S)NSS>>ON1C(=S)NS1=S  24 ± 2
O=NC(=S)NSS>>ON1S/C1=N\SS  81 ± 2
O=NC(=S)NSS>>SSNC1=NOS1  37 ± 2
O=NC(=S)NSS>>O=N/C(S)=N\SS  35 ± 9
O=NC(=S)NSS>>N=C(N=O)SSS  -18 ± 2
COCC1C=CC=CC1=O>>COC/C=C/C=C\C=C=O  106 ± 2
COCC1C=CC=CC1=O>>COCC1=CC=CCC1=O  -9 ± 2
COCC1C=CC=CC1=O>>C=C1C=CC=CC1=O.CO  38 ± 2
COCC1C=CC=CC1=O>>O=C1CC=C[C@@H]2COC[C@H]12  -49 ± 2
COCC1C=CC=CC1=O>>COCc1ccccc1O  -96 ± 2
COCC1C=CC=CC1=O>>COCC1=C[C@@H]2C[C@@H]2C1=O  49 ± 2